Lowest calculated barriers found (gas phase, electronic energies; products apart; closed-shell steps only; machine-learned potential)

# CC(=O)N/C=C/OC(F)(F)F

| product | barrier (kJ/mol) | reaction energy (kJ/mol) |
|---|---|---|
| C/C(O)=N\C=C\OC(F)(F)F | 194 ± 3 | 40 ± 3 |
| CC(=O)/N=C/COC(F)(F)F | 299 ± 3 | 26 ± 3 |
| CC(=O)/N=C\COC(F)(F)F | 326 ± 3 | 30 ± 3 |
| C=C=O.N/C=C/OC(F)(F)F | 335 ± 3 | 165 ± 3 |
| C#COC(F)(F)F.CC(=N)O | 342 ± 3 | 237 ± 3 |
| C[C@@H]1N=C[C@H](OC(F)(F)F)O1 | 346 ± 3 | 21 ± 3 |
| C.O=C=N/C=C/OC(F)(F)F | 358 ± 3 | 69 ± 3 |

# CC(C)(C)/C=C\N[N+](=O)[O-]

| product | barrier (kJ/mol) | reaction energy (kJ/mol) |
|---|---|---|
| CC(C)(C)/C=C\N=[N+](/[O-])O | 150 ± 3 | 22 ± 3 |
| CC(C)(C)C(C=N)ON=O | 173 ± 4 | -66 ± 3 |
| C.CC(C)=C/C=N/[N+](=O)[O-] | 278 ± 3 | 50 ± 3 |

# FC/C=C\C(F)F

| product | barrier (kJ/mol) | reaction energy (kJ/mol) |
|---|---|---|
| F.F/C=C\C=C\F | 285 ± 2 | 56 ± 2 |
| C=C=CC(F)F.F | 306 ± 2 | 84 ± 2 |

# C=CF

| product | barrier (kJ/mol) | reaction energy (kJ/mol) |
|---|---|---|
| C#C.F | 326 ± 1 | 112 ± 1 |

# C=CC/C=C/C(N)=O

| product | barrier (kJ/mol) | reaction energy (kJ/mol) |
|---|---|---|
| C=CC/C=C/C(=N)O | 188 ± 2 | 45 ± 2 |
| C=C[C@@H]1C[C@H]1C(N)=O | 264 ± 2 | 13 ± 2 |
| NC(=O)[C@@H]1C[C@@H]2C[C@@H]21 | 275 ± 9 | 52 ± 2 |
| C#C.C=CCC(N)=O | 307 ± 2 | 169 ± 2 |
| NC1=C[C@@H]2C[C@@H]2CO1 | 316 ± 3 | 77 ± 2 |
| C=CCC=C.N=C=O | 329 ± 2 | 79 ± 2 |
| C=CCC=C=C=O.N | 347 ± 2 | 218 ± 2 |

# C=COP(=O)(OC)OC

| product | barrier (kJ/mol) | reaction energy (kJ/mol) |
|---|---|---|
| C#C.COP(=O)(O)OC | 237 ± 3 | 119 ± 3 |
| COP(=O)(CC=O)OC | 260 ± 3 | 23 ± 3 |
| C=COP1(O)(OC)CO1 | 294 ± 3 | 203 ± 3 |
| COP12(OC)OCC1O2 | 301 ± 3 | 240 ± 3 |

# C#C/C=C/CC#C

| product | barrier (kJ/mol) | reaction energy (kJ/mol) |
|---|---|---|
| C1=CC=C2CC2C=1 | 227 ± 1 | 103 ± 1 |
| C#CC1C=CC=C1 | 279 ± 1 | -122 ± 1 |

# COP(=O)(OC)O/C=C\SC

| product | barrier (kJ/mol) | reaction energy (kJ/mol) |
|---|---|---|
| COP1(O)(OC)O/C1=C\SC | 251 ± 3 | 212 ± 3 |
| COP(=O)(OC)OCC#SC | 253 ± 3 | 176 ± 3 |
| COP(=O)(OC)C(C=O)SC | 281 ± 3 | 43 ± 3 |
| C=S=CCOP(=O)(OC)OC | 372 ± 9 | 129 ± 3 |

# CS/C=C\c1ccc(F)cc1

| product | barrier (kJ/mol) | reaction energy (kJ/mol) |
|---|---|---|
| CC1C=C(F)C=C/C1=C/C=S | 350 ± 3 | 96 ± 3 |

# N#CC/C=C/c1ccc(N)cc1

| product | barrier (kJ/mol) | reaction energy (kJ/mol) |
|---|---|---|
| N#CC/C=C/C1=CCC(=N)C=C1 | 338 ± 4 | 113 ± 4 |

# CC(C)(C)/C=C/[SiH3]

| product | barrier (kJ/mol) | reaction energy (kJ/mol) |
|---|---|---|
| CC(C)(C)C1=C[SiH2]1.[H][H] | 401 ± 2 | 195 ± 2 |
| CC(C)(C)C#C[SiH3].[H][H] | 436 ± 2 | 159 ± 2 |

# C[Si](C)(C)/C=C/CCO

| product | barrier (kJ/mol) | reaction energy (kJ/mol) |
|---|---|---|
| C=CC[Si](C)(C)C.C=O | 193 ± 3 | 86 ± 3 |
| C[Si](C)(C)CC1CCO1 | 287 ± 3 | 38 ± 3 |
| C=C/C=C/[Si](C)(C)C.O | 288 ± 3 | 37 ± 3 |
| C[Si](C)(C)C1CCCO1 | 318 ± 3 | -18 ± 3 |
| C/C=C/[Si](C)(C)C.C=O | 387 ± 3 | 80 ± 3 |